Computed reactions, easiest found (gas phase, no zero-point energy; reactants and products apart; closed-shell steps only; machine-learned potential)

Reactant: C[C@H](CCl)C[C@@](C)(O)S
Product: CC(=S)CC(C)CCl.O
Barrier: 40.0 ± 0.6 kcal/mol
Reaction energy: 9.2 ± 0.6 kcal/mol

Reactant: C[C@H](CCl)C[C@@](C)(O)S
Product: CC(C)CCl.CC(O)=S
Barrier: 76.8 ± 0.7 kcal/mol
Reaction energy: 5.5 ± 0.6 kcal/mol

Reactant: N#CC(=C=O)C1(O)NN1
Product: N#CC(=C=O)C(=O)NN
Barrier: 41.1 ± 0.6 kcal/mol
Reaction energy: -33.0 ± 0.6 kcal/mol

Reactant: N#CC(=C=O)C1(O)NN1
Product: N=C=C=C=O.O=C1NN1
Barrier: 58.4 ± 0.6 kcal/mol
Reaction energy: 32.7 ± 0.6 kcal/mol

Reactant: N#CC(=C=O)C1(O)NN1
Product: N#CC#CO.O=C1NN1
Barrier: 58.4 ± 0.6 kcal/mol
Reaction energy: 46.3 ± 0.6 kcal/mol

Reactant: N#CC(=C=O)C1(O)NN1
Product: N#CC=C=O.O=C1NN1
Barrier: 66.9 ± 0.7 kcal/mol
Reaction energy: 16.4 ± 0.6 kcal/mol

Reactant: N#CC(=C=O)C1(O)NN1
Product: N=C=C=C=O.OC1=NN1
Barrier: 67.2 ± 0.6 kcal/mol
Reaction energy: 49.0 ± 0.6 kcal/mol

Reactant: N#CC(=C=O)C1(O)NN1
Product: N#CC(=C=O)C1=NN1.O
Barrier: 69.5 ± 0.7 kcal/mol
Reaction energy: 28.9 ± 0.6 kcal/mol

Reactant: N#CC(=C=O)C1(O)NN1
Product: N#CC=C=O.OC1=NN1
Barrier: 76.3 ± 0.7 kcal/mol
Reaction energy: 32.7 ± 0.6 kcal/mol

Reactant: C#CC(O)NN.CN1C=NN1
Product: C=C([C@@H](O)NN)[C@H]1N=NN1C
Barrier: 35.3 ± 0.8 kcal/mol
Reaction energy: -48.5 ± 0.8 kcal/mol

Reactant: C#CC(O)NN.CN1C=NN1
Product: CN1N=N[C@H]1/C=C/[C@H](O)NN
Barrier: 38.4 ± 0.8 kcal/mol
Reaction energy: -47.0 ± 0.8 kcal/mol

Reactant: C#CC(O)NN.CN1C=NN1
Product: CN1C=N[NH+]1/C=[C-]/C(O)NN
Barrier: 41.7 ± 0.8 kcal/mol
Reaction energy: 32.1 ± 0.8 kcal/mol

Reactant: O/N=C\C1(OCCl)NN1
Product: NN/C(=C\N=O)OCCl
Barrier: 30.5 ± 0.7 kcal/mol
Reaction energy: -3.1 ± 0.6 kcal/mol

Reactant: CCC1(N)CC1.OC1N[SiH2]1
Product: CCC1(NC(O)[SiH2]N)CC1
Barrier: 28.9 ± 0.7 kcal/mol
Reaction energy: -46.5 ± 0.7 kcal/mol

Reactant: CCC1(N)CC1.OC1N[SiH2]1
Product: CC[C@]1(N)C[C@H]1[SiH2][C@@H](N)O
Barrier: 60.3 ± 0.7 kcal/mol
Reaction energy: -35.8 ± 0.7 kcal/mol

Reactant: CN1SCC(=O)C1S
Product: C[NH+]1SCC(=O)C1[S-]
Barrier: 27.7 ± 0.6 kcal/mol
Reaction energy: 19.0 ± 0.6 kcal/mol

Reactant: CN1SCC(=O)C1S
Product: CN1SC[C@]2(O)S[C@H]12
Barrier: 38.8 ± 0.6 kcal/mol
Reaction energy: 14.7 ± 0.6 kcal/mol

Reactant: CN1SCC(=O)C1S
Product: C=NSC/C(O)=C/S
Barrier: 61.5 ± 0.6 kcal/mol
Reaction energy: 10.9 ± 0.6 kcal/mol

Reactant: CN1SCC(=O)C1S
Product: CSN(C)C1SC1=O
Barrier: 68.1 ± 0.6 kcal/mol
Reaction energy: 13.6 ± 0.6 kcal/mol

Reactant: CN1SCC(=O)C1S
Product: CN1SC=C(O)C1S
Barrier: 76.8 ± 0.6 kcal/mol
Reaction energy: 9.7 ± 0.6 kcal/mol

Reactant: CN1SCC(=O)C1S
Product: CN1SCC(O)=C1S
Barrier: 77.5 ± 0.6 kcal/mol
Reaction energy: 6.3 ± 0.6 kcal/mol

Reactant: C1=CCCC1.C=C(O)C(F)F
Product: O=C(CC1CCCC1)C(F)F
Barrier: 26.6 ± 0.8 kcal/mol
Reaction energy: -30.9 ± 0.8 kcal/mol

Reactant: C1=CCCC1.C=C(O)C(F)F
Product: C[C@](O)(C(F)F)[C@@H]1C=CCC1
Barrier: 40.5 ± 0.8 kcal/mol
Reaction energy: -26.6 ± 0.8 kcal/mol

Reactant: C1=CCCC1.C=C(O)C(F)F
Product: OC(CC1CCCC1)=C(F)F
Barrier: 40.5 ± 0.8 kcal/mol
Reaction energy: -14.5 ± 0.8 kcal/mol

Reactant: C1=CCCC1.C=C(O)C(F)F
Product: C=C(OC1CCCC1)C(F)F
Barrier: 52.0 ± 0.8 kcal/mol
Reaction energy: -13.2 ± 0.8 kcal/mol

Reactant: C1=CCCC1.C=C(O)C(F)F
Product: O/C(=C\C1CCCC1)C(F)F
Barrier: 82.2 ± 2.1 kcal/mol
Reaction energy: -23.0 ± 0.8 kcal/mol

Reactant: C[C@](O)(F)[C@@](C)(C#N)/C=C/O
Product: CC(=C=N)/C=C/O.CC(=O)F
Barrier: 47.5 ± 0.8 kcal/mol
Reaction energy: 29.0 ± 0.8 kcal/mol

Reactant: C[C@](O)(F)[C@@](C)(C#N)/C=C/O
Product: C/C(C#N)=C\CO.CC(=O)F
Barrier: 48.2 ± 0.8 kcal/mol
Reaction energy: 8.0 ± 0.8 kcal/mol

Reactant: C[C@](O)(F)[C@@](C)(C#N)/C=C/O
Product: C/C(C#N)=C/CO.CC(=O)F
Barrier: 51.5 ± 0.8 kcal/mol
Reaction energy: 6.1 ± 0.8 kcal/mol

Reactant: C[C@](O)(F)[C@@](C)(C#N)/C=C/O
Product: CC(=O)[C@@](C)(C#N)C[C@@H](O)F
Barrier: 55.1 ± 0.8 kcal/mol
Reaction energy: -8.5 ± 0.8 kcal/mol

Reactant: C[C@](O)(F)[C@@](C)(C#N)/C=C/O
Product: C=C(O)C(C)(C#N)/C=C/O.F
Barrier: 55.4 ± 0.8 kcal/mol
Reaction energy: 23.1 ± 0.8 kcal/mol

Reactant: C[C@](O)(F)[C@@](C)(C#N)/C=C/O
Product: C[C@](O)(F)[C@@](C)(C#N)CC=O
Barrier: 62.5 ± 0.8 kcal/mol
Reaction energy: -6.3 ± 0.8 kcal/mol

Reactant: C[C@](O)(F)[C@@](C)(C#N)/C=C/O
Product: C[C@](O)(F)[C@@]1(C)C(=N)[C@H]1C=O
Barrier: 63.4 ± 0.8 kcal/mol
Reaction energy: 27.8 ± 0.8 kcal/mol

Reactant: C[C@](O)(F)[C@@](C)(C#N)/C=C/O
Product: C/C(C#N)=C/CO.C=C(O)F
Barrier: 67.5 ± 0.8 kcal/mol
Reaction energy: 31.1 ± 0.8 kcal/mol